Easiest reactions found, calculated (electronic energies, gas phase; reactants and products apart; closed-shell steps only; from a machine-learned potential, ±0.04 eV)

Reactant: CC1=CC(N)N1.COC(O)CO
Product: CC1=NC(N)C1.COC(O)CO
Barrier: 3.25 eV
Reaction energy: -0.41 eV